Easiest calculated reactions found for C[Si](C)(Cl)CCCO, by partner (gas phase, no zero-point energy; reactants and products apart; closed-shell steps only; from a machine-learned potential, ±0.7 kcal/mol)

formonitrile oxide: C[Si](C)(Cl)CCCO/C=N\O, barrier 25 kcal/mol, ΔE -28 kcal/mol
phosphaethene: CPOCCC[Si](C)(C)Cl, barrier 27 kcal/mol, ΔE -36 kcal/mol
hydrogen fluoride: C[Si](C)(F)CCCO.Cl, barrier 30 kcal/mol, ΔE -8 kcal/mol
silane: C[Si](C)(Cl)CCCO[SiH3].[H][H], barrier 35 kcal/mol, ΔE -17 kcal/mol
hydrogen bromide: CCCO.C[Si](C)(Cl)Br, barrier 41 kcal/mol, ΔE -25 kcal/mol
performic acid: C[C@@H](OO)O[Si@](C)(Cl)CCCO, barrier 61 kcal/mol, ΔE -27 kcal/mol
vinyl alcohol: C=CCl.C[Si](C)(O)CCCO, barrier 63 kcal/mol, ΔE +3 kcal/mol
1,3-butadiene: C=C[C@@H](C)[C@@H](O)CC[Si](C)(C)Cl, barrier 92 kcal/mol, ΔE -23 kcal/mol